Cc1ccccc1 with 6 partners: lowest computed barriers found (electronic energies, gas phase; relative to separate molecules; from a machine-learned potential)

barrier and reaction energy in eV
cyclopentadiene → C[C@@]12C=CC=C[C@@H]1[C@H]1C=C[C@@H]2C1   1.46 ± 0.02   0.25 ± 0.02
methyl vinyl ether → CO[C@@H]1C[C@@H]2C=C[C@H]1C=C2C   1.78 ± 0.02   0.15 ± 0.02
furan → C[C@]12C=C[C@H](C=C1)[C@@H]1OC=C[C@@H]12   1.84 ± 0.03   0.66 ± 0.02
pyrrole → CC1=CC=C[C@@H]2[C@H]1[C@H]1C=C[C@@H]2N1   1.84 ± 0.04   1.22 ± 0.04
imidazole → C[C@]12C=C[C@H](C=C1)[C@@H]1NC=N[C@@H]12   1.91 ± 0.04   0.81 ± 0.04
vinyl alcohol → CC1=CC=CCC1CC=O   1.94 ± 0.02   0.05 ± 0.02